Loss of ammonia, calculated (gas phase, no zero-point energy; products apart; closed-shell steps only)

barrier, reaction energy in kcal/mol
- CC(N)CCC[SiH3] → C=CCCC[SiH3].N: 72 ± 1, 17 ± 1
- CC[C@@H](N)[C@](F)(Br)CC → C/C=C/C(F)(Br)CC.N: 79 ± 1, 16 ± 1
- CC(N)/C(=C\SN)SN → C/C(N)=C(\C=S)SN.N: 61 ± 2, -6 ± 1
- NC/C(Cl)=C\CCP → C=C(Cl)/C=C/CP.N: 55 ± 1, 10 ± 1
- NCC(N)CON → N.NCC(N)C=O: 62 ± 2, -33 ± 1
- C/C=N\C(C)(F)CNN → C/C=N\C(C)(F)C=N.N: 68 ± 1, -11 ± 1